Calculated reaction energies (electronic energies, gas phase; relative to separate molecules; products apart, ions in contact; closed-shell steps only)

reactant: C(/C=C(/C1CS1)[SH:2])=[O:1]
product: C(=C/[OH:1])/C(C1CS1)=[S:2]
bonds: broken S2-H3; formed O1-H3
reaction energy: -19 ± 2 kJ/mol

reactant: O=C/[CH:1]=C(/C1CS1)[SH:2]
product: O=C[CH2:1]C(C1CS1)=[S:2]
bonds: broken S2-H3; formed C1-H3
reaction energy: +5 ± 2 kJ/mol

reactant: O=C/[CH:1]=C(\S)[CH:2]1[CH2:3][S:4]1
product: O=C[CH2:1]/C(S)=[CH:2]\[CH:3]=[S:4]
bonds: broken C2-S4, C3-H5; formed C1-H5
reaction energy: +12 ± 2 kJ/mol

reactant: O=[CH:1]/C=C(\S)[CH:2]1C[S:3]1
product: O=[C:1]=C/C(S)=[CH:2]\C[SH:3]
bonds: broken C1-H4, C2-S3; formed S3-H4
reaction energy: +21 ± 2 kJ/mol

reactant: S/C(C1CS1)=[CH:2]\C=[O:1]
product: SC(C1CS1)=[C:2]=C[OH:1]
bonds: broken C2-H3; formed O1-H3
reaction energy: +113 ± 2 kJ/mol

reactant: C1=CO[CH:2]([NH2:3])[O:4]C(=[CH2:1])O1
product: C(=C/O[CH:2]=[NH:3])/OC([CH3:1])=[O:4]
bonds: broken C2-O4, N3-H5; formed C1-H5
reaction energy: -93 ± 3 kJ/mol

reactant: C=C1OC=CO[CH:1]([NH2:2])[O:3]1
product: C=C(O/C=C\O[CH:1]=[NH:2])[OH:3]
bonds: broken C1-O3, N2-H4; formed O3-H4
reaction energy: +29 ± 3 kJ/mol

reactant: C=C1O[CH:1]=C[O:2][CH:3]([NH2:4])O1
product: C=C(O[CH2:1]C=[O:2])O[CH:3]=[NH:4]
bonds: broken O2-C3, N4-H5; formed C1-H5
reaction energy: +14 ± 3 kJ/mol

reactant: C=C1OC=C[O:1][CH:2]([NH2:3])O1
product: C=C(O/C=C\[OH:1])O[CH:2]=[NH:3]
bonds: broken O1-C2, N3-H4; formed O1-H4
reaction energy: +23 ± 3 kJ/mol

reactant: C=[C:1]1O[CH:2]=C[O:3][CH:4](N)[O:5]1
product: C=[C:1]1O[CH:2]1C=[O:3].N[CH:4]=[O:5]
bonds: broken C1-O5, O3-C4; formed C1-C2
reaction energy: +60 ± 3 kJ/mol

reactant: S=C1N2OC[C@@:3]([N:2]=[NH:1])([C@H]2Cl)[S:4]1
product: S=C1N2OC[C-:3](C2Cl)[SH+:4]1.[N:1]#[N:2]
bonds: broken N1-H5, N2-C3; formed S4-H5
reaction energy: +41 ± 3 kJ/mol

reactant: C1ON2SCC1([OH:3])[C:2]2=[O:1]
product: C1ON2SC[C@]13[C@@:2]2([OH:1])[O:3]3
bonds: broken O3-H4; formed O1-H4, C2-O3
reaction energy: +310 ± 3 kJ/mol

reactant: O=C1N2OC[C:1]1([OH:2])[CH2:3]S2
product: O=C1N(S[CH3:3])OC[C:1]1=[O:2]
bonds: broken C1-C3, O2-H4; formed C3-H4
reaction energy: -12 ± 3 kJ/mol

reactant: O=C1N2O[CH2:1][C:2]1([OH:3])CS2
product: O=C1N(O[CH3:1])SC[C:2]1=[O:3]
bonds: broken C1-C2, O3-H4; formed C1-H4
reaction energy: +8 ± 3 kJ/mol

reactant: C=[C:1]=C(C=[CH2:2])CCC
product: C=[C:1]1C(CCC)=C[CH2:2]1
bonds: formed C1-C2
reaction energy: -17 ± 1 kJ/mol

reactant: CCCC(=C=[CH2:1])C=[CH2:2]
product: CCC/C(C#[CH:1])=C/[CH3:2]
bonds: broken C1-H3; formed C2-H3
reaction energy: -4 ± 1 kJ/mol

reactant: CCC[C:2](=C=[CH2:1])[CH:3]=[CH2:4]
product: CCC[C:2]#C[CH3:1].[CH:3]#[CH:4]
bonds: broken C2-C3, C4-H5; formed C1-H5
reaction energy: +165 ± 1 kJ/mol

reactant: C=[C:1]=C(C=[CH2:2])[CH2:3]CC
product: C=[C:1]1/C(=C/[CH3:2])[CH:3]1CC
bonds: broken C3-H4; formed C1-C3, C2-H4
reaction energy: +59 ± 1 kJ/mol

reactant: CCCC(=C=[CH2:1])C=[CH2:2]
product: CCC/C(C#[CH:1])=C\[CH3:2]
bonds: broken C1-H3; formed C2-H3
reaction energy: +3 ± 1 kJ/mol

reactant: C1C[N:2]=C([SH:1])S1.CC1([N:3]=[S:4])CS1
product: CC1([NH:3][S:4][N:2]2CCSC2=[S:1])CS1
bonds: broken S1-H5; formed N2-S4, H5-N3
reaction energy: -173 ± 9 kJ/mol

reactant: C1CSC([SH:1])=N1.CC1([N:2]=S)CS1
product: C1CSC([S-:1])=N1.CC1([NH+:2]=S)CS1
bonds: broken S1-H3; formed H3-N2
reaction energy: +2 ± 9 kJ/mol

reactant: CC[C@:1]1(C)[CH2:2][C@H:3]1C
product: CC[CH:1](C)[C:3](C)=[CH2:2]
bonds: broken C1-C2, C3-H4; formed C1-H4
reaction energy: -28 ± 1 kJ/mol

reactant: N#CC1=C(F)[NH:1][CH2:2]1
product: N#CC(C(F)=[NH:1])=[CH2:2]
bonds: broken N1-C2
reaction energy: -92 ± 2 kJ/mol

reactant: N#C[C:1]1=[C:2](F)[NH:3]C1
product: N#C[C@:1]12C[N:3]1[C@H:2]2F
bonds: broken N3-H4; formed C1-N3, C2-H4
reaction energy: +84 ± 2 kJ/mol

reactant: FC1=C(C#[N:1])C[NH:2]1
product: FC1=[N:2]CC1=C=[NH:1]
bonds: broken N2-H3; formed N1-H3
reaction energy: +73 ± 2 kJ/mol

reactant: N#CC1=[C:1]([F:2])[NH:3][CH2:4]1
product: N#CC([C:1]#[N:3])=[CH2:4].[FH:2]
bonds: broken C1-F2, N3-C4, N3-H5; formed F2-H5
reaction energy: -60 ± 2 kJ/mol

reactant: N#C[C:1]1=[C:2]([F:3])N[CH2:4]1
product: N#C/[C:1](=[C:2]1/N[CH2:4]1)[F:3]
bonds: broken C1-C4, C2-F3; formed C1-F3, C2-C4
reaction energy: +77 ± 2 kJ/mol